Calculated reaction path (gas phase, no zero-point energy; ±0.8 kcal/mol)

C[C@]1(Cl)N[C@@H](N)C[C@@]1(C)F → C=C1N[C@@H](N)C[C@@]1(C)F.Cl (loss of hydrogen chloride)

Start (Å)
C -1.386 1.568 0.190
C -0.060 1.018 -0.294
F 0.396 1.878 -1.275
C 0.969 0.856 0.821
C 0.778 -0.589 1.334
N 1.962 -1.424 1.422
N -0.177 -1.155 0.380
C -0.183 -0.425 -0.820
C -1.340 -0.745 -1.732
Cl 1.361 -0.758 -1.845
H -2.074 1.692 -0.644
H -1.831 0.903 0.928
H -1.213 2.541 0.644
H 0.843 1.598 1.607
H 1.961 0.966 0.389
H 0.325 -0.590 2.326
H 2.526 -1.165 2.221
H 2.527 -1.323 0.588
H -0.097 -2.157 0.283
H -2.277 -0.590 -1.201
H -1.307 -0.116 -2.618
H -1.283 -1.786 -2.043

Saddle point (Å), 22.1 kcal/mol above the start
C -1.671 1.507 0.726
C -0.463 1.052 -0.067
F -0.274 1.940 -1.105
C 0.804 0.876 0.763
C 0.728 -0.577 1.269
N 1.926 -1.368 1.259
N -0.189 -1.185 0.291
C -0.664 -0.347 -0.608
C -1.003 -0.657 -1.922
Cl 1.919 -1.025 -2.256
H -2.555 1.521 0.093
H -1.849 0.839 1.568
H -1.487 2.511 1.104
H 0.888 1.602 1.568
H 1.655 0.961 0.088
H 0.292 -0.629 2.268
H 2.544 -1.121 2.016
H 2.405 -1.266 0.368
H -0.096 -2.173 0.105
H -1.482 0.123 -2.497
H 0.289 -0.712 -2.226
H -1.298 -1.675 -2.143

Product (Å), 13.4 kcal/mol from the start
C -1.688 1.513 0.711
C -0.499 1.025 -0.086
F -0.285 1.924 -1.122
C 0.767 0.847 0.745
C 0.690 -0.601 1.264
N 1.916 -1.364 1.296
N -0.242 -1.221 0.331
C -0.715 -0.370 -0.632
C -1.246 -0.657 -1.831
Cl 2.171 -0.955 -2.417
H -2.567 1.565 0.073
H -1.891 0.829 1.534
H -1.475 2.502 1.116
H 0.862 1.581 1.542
H 1.621 0.934 0.072
H 0.279 -0.624 2.277
H 2.493 -1.093 2.079
H 2.443 -1.224 0.442
H -0.138 -2.207 0.155
H -1.601 0.150 -2.453
H 0.910 -0.681 -2.273
H -1.384 -1.675 -2.165

Changing bonds at start, saddle and product (Å; atoms numbered as listed): C8-Cl10 1.88, 3.14, 3.44; C9-H21 1.09, 1.33, 2.20; Cl10-H21 2.85, 1.66, 1.30


CC[C@@H](F)[C@@](C)(F)C(C)(O)O → CC[C@@H](F)[C@@](C)(F)C(C)=O.O (loss of water)

Start (Å)
C -0.447 0.880 2.658
C 0.662 1.215 1.668
C 1.169 0.063 0.819
F 1.733 -0.865 1.696
C 0.201 -0.717 -0.083
C 0.965 -1.829 -0.778
F -0.769 -1.313 0.714
C -0.550 0.184 -1.098
C -1.277 -0.608 -2.166
O 0.461 1.002 -1.654
O -1.547 0.964 -0.498
H -0.154 0.035 3.277
H -0.628 1.732 3.312
H -1.382 0.614 2.171
H 1.535 1.566 2.222
H 0.397 2.046 1.008
H 1.972 0.422 0.178
H 1.620 -1.410 -1.540
H 1.560 -2.371 -0.050
H 0.269 -2.519 -1.246
H -1.930 -1.348 -1.711
H -0.574 -1.098 -2.832
H -1.893 0.087 -2.737
H 0.045 1.544 -2.330
H -1.171 1.434 0.249

Saddle point (Å), 46.9 kcal/mol above the start
C -0.586 0.558 2.784
C 0.524 1.084 1.887
C 1.118 0.088 0.910
F 1.790 -0.881 1.664
C 0.217 -0.688 -0.058
C 1.041 -1.687 -0.846
F -0.720 -1.417 0.677
C -0.666 0.205 -0.957
C -1.394 -0.513 -2.066
O 0.492 1.245 -1.704
O -1.283 1.223 -0.414
H -0.291 -0.369 3.272
H -0.807 1.293 3.559
H -1.494 0.378 2.217
H 1.368 1.411 2.498
H 0.173 1.949 1.329
H 1.874 0.587 0.301
H 1.688 -1.169 -1.552
H 1.654 -2.265 -0.163
H 0.389 -2.368 -1.387
H -2.076 -1.223 -1.599
H -0.731 -1.059 -2.733
H -1.982 0.214 -2.618
H 0.316 1.302 -2.652
H -0.347 1.808 -1.101

Product (Å), -1.7 kcal/mol from the start
C -0.837 -0.202 2.692
C 0.034 0.684 1.809
C 0.886 -0.037 0.780
F 1.687 -0.966 1.434
C 0.144 -0.781 -0.330
C 1.104 -1.425 -1.310
F -0.631 -1.791 0.235
C -0.794 0.180 -1.059
C -2.259 -0.132 -1.052
O 2.411 1.881 -1.579
O -0.341 1.152 -1.628
H -0.245 -0.999 3.136
H -1.267 0.390 3.497
H -1.649 -0.665 2.138
H 0.728 1.245 2.437
H -0.569 1.430 1.286
H 1.551 0.677 0.293
H 1.711 -0.660 -1.791
H 1.749 -2.112 -0.770
H 0.548 -1.975 -2.068
H -2.626 -0.141 -0.026
H -2.429 -1.131 -1.450
H -2.784 0.613 -1.640
H 2.682 2.675 -2.040
H 1.464 1.795 -1.745

Bond lengths, start to saddle to product (Å; atoms in order): C8-O10 1.41, 1.73, 3.67; O11-H25 0.96, 1.30, 1.92; O10-H25 2.54, 1.18, 0.97


O=C(/C=C\S)OCOC(F)(F)F → O/C(=C\C=S)OCOC(F)(F)F ([1,5] hydrogen shift)

Start (Å)
C -1.506 2.115 -2.397
C -0.652 1.782 -1.410
C -0.605 0.475 -0.764
O -1.302 -0.491 -0.998
O 0.356 0.444 0.186
C 0.457 -0.793 0.846
S -2.737 1.187 -3.173
O 1.511 -0.563 1.763
C 1.787 -1.599 2.569
F 2.792 -1.258 3.348
F 0.747 -1.935 3.339
F 2.129 -2.697 1.887
H -1.444 3.119 -2.799
H 0.055 2.516 -1.058
H 0.719 -1.583 0.147
H -0.468 -1.028 1.369
H -2.537 0.067 -2.462

Saddle point (Å), 9.9 kcal/mol above the start
C -1.475 2.179 -2.397
C -0.569 1.916 -1.390
C -0.527 0.657 -0.771
O -1.285 -0.323 -1.060
O 0.375 0.485 0.189
C 0.394 -0.793 0.788
S -2.617 1.106 -3.019
O 1.437 -0.662 1.729
C 1.643 -1.749 2.494
F 2.642 -1.492 3.308
F 0.567 -2.066 3.220
F 1.947 -2.827 1.766
H -1.453 3.172 -2.832
H 0.129 2.665 -1.054
H 0.630 -1.557 0.050
H -0.553 -1.000 1.280
H -1.983 0.045 -1.913

Product (Å), 9.4 kcal/mol from the start
C -1.488 2.187 -2.416
C -0.575 1.911 -1.395
C -0.523 0.676 -0.774
O -1.283 -0.337 -1.050
O 0.372 0.488 0.189
C 0.389 -0.792 0.785
S -2.633 1.161 -3.064
O 1.431 -0.660 1.726
C 1.639 -1.748 2.489
F 2.638 -1.490 3.303
F 0.565 -2.069 3.215
F 1.946 -2.824 1.759
H -1.438 3.188 -2.831
H 0.121 2.661 -1.060
H 0.625 -1.556 0.047
H -0.559 -0.998 1.278
H -1.923 -0.042 -1.813

Changing bonds at start, saddle and product (Å; atoms numbered as listed): S7-H17 1.34, 1.66, 1.88; O4-H17 2.00, 1.16, 1.04